Loss of ethane, calculated (gas phase, electronic energies; products apart; closed-shell steps only; machine-learned potential)

barrier, reaction energy in eV
- CCC1(CC)N=NCN1 → CC.CCc1nnc[nH]1: 2.84 ± 0.03, -0.41 ± 0.03
- CCC/C(=C(\C)N)C(Cl)CC → CC.CCC/C(=C\Cl)C(C)=N: 3.04 ± 0.03, 0.90 ± 0.03
- C/C=C/N(C=O)C(O)(O)CC → C/C=C/N(C=O)C(=O)O.CC: 3.64 ± 0.03, -0.01 ± 0.03
- CC[C@@]1(O)OCC[C@H]1C → CC.CC1CCOC1=O: 3.77 ± 0.02, 0.03 ± 0.02
- CCC(=S)NC(C)C → CC.CC(C)N=C=S: 3.85 ± 0.03, 0.66 ± 0.02
- BC[Si](N)(Br)/C(=C/O)CCC → BC[Si](N)(Br)C(=C)C=O.CC: 2.88 ± 0.03, 0.68 ± 0.03
- CCC1C[BH-](C)[O+]1C → CC.CCC1CBO1: 4.00 ± 0.09, -0.76 ± 0.03
- C=C=CC(S)(CC)/C(F)=C/N → C=C=CC(=S)/C(F)=C/N.CC: 3.20 ± 0.03, 0.47 ± 0.03
- CCC(P)O/C(C)=C(/C)N → C/C(N)=C(\C)OC=P.CC: 4.00 ± 0.03, 0.77 ± 0.03
- C/C=C(\CCC)C(O)CC → C=CC(=C)C(O)CC.CC: 3.27 ± 0.09, 0.89 ± 0.02